Computed activation energies (gas phase, electronic energies)

product, barrier (kJ/mol)

**C[SiH]1C=CCCC1=S**
C[Si@@]12C=CCC[C@@H]1S2	207 ± 9
C[SiH]1C=CCC=C1S	239 ± 2
C[Si@@H]1[C@@H]2C=CC[C@@]21S	247 ± 9
C[Si]1=C(S)CCC=C1	262 ± 3
C=CCCC1=[Si](C)S1	262 ± 2
C.S=C1CC=CC=[SiH]1	326 ± 2

* * *

**C/C(C[NH+]=O)=C(/[O-])O**
CC(CN=O)=C(O)O	78 ± 2
CC(CN=O)C(=O)O	89 ± 2

* * *

**O=C1N=C(Br)[C@@H]2C[C@H]12**
BrC1=CCC2OC2=N1	222 ± 2
OC1=C2CC2C(Br)=N1	328 ± 2
O=c1cccc(Br)[nH]1	341 ± 2
O=C=NC(Br)C1C=C1	402 ± 3

* * *

**COC(O)CCS**
CO.O=CCCS	192 ± 2
CO/C=C/CS.O	283 ± 2
CO/C=C\CS.O	284 ± 2
CO.O/C=C\CS	308 ± 2
C=CC(O)OC.S	319 ± 2
C=S.COC(C)O	354 ± 2